Isomers by computed energy, kcal/mol (gas phase, no zero-point energy; best shapes found; machine-learned potential, ±0.6 kcal/mol)

C=C(C)CCC(Cl)OC < CC/C=C/CC(Cl)OC < COC(Cl)CCC1CC1
0, 1, 8